Calculated reaction energies (gas phase, no zero-point energy; reactants and products apart; closed-shell steps only; machine-learned potential, ±0.03 eV)

{
  "reactant": "CCC(S)(Cl)CO",
  "reactions_ev": [
    {
      "product": "CCC(=S)CO.Cl",
      "reaction_energy": 0.58,
      "type": "loss of hydrogen chloride"
    },
    {
      "product": "C/C=C(\\S)CO.Cl",
      "reaction_energy": 0.72,
      "type": "loss of hydrogen chloride"
    },
    {
      "product": "CC/C(Cl)=C\\O.S",
      "reaction_energy": 0.88,
      "type": "loss of hydrogen sulfide"
    },
    {
      "product": "C/C=C(/Cl)CO.S",
      "reaction_energy": 0.97,
      "type": "loss of hydrogen sulfide"
    },
    {
      "product": "CC/C(Cl)=C/O.S",
      "reaction_energy": 0.69,
      "type": "loss of hydrogen sulfide"
    },
    {
      "product": "CC[C@@]1(Cl)S[C@@H]1O.[H][H]",
      "reaction_energy": 1.37,
      "type": "loss of hydrogen"
    },
    {
      "product": "CC.OCC(=S)Cl",
      "reaction_energy": 0.87,
      "type": "loss of ethane"
    },
    {
      "product": "CCC(=S)Cl.CO",
      "reaction_energy": 1.0,
      "type": "loss of methanol"
    }
  ]
}

* * *

{
  "reactant": "COC(C)N=N.S=C1CCSN1",
  "reactions_ev": [
    {
      "product": "COC(C)NNSC1=NSCC1",
      "reaction_energy": -0.39,
      "type": "addition"
    }
  ]
}

* * *

{
  "reactant": "CC1=CCNN1.CN1CCSC1",
  "reactions_ev": [
    {
      "product": "CC1(C)NNCC1N1CCSC1",
      "reaction_energy": -0.91
    },
    {
      "product": "C[C@@H]1NNC[C@H]1[C@@H]1CSCN1C",
      "reaction_energy": -0.97,
      "type": "addition"
    }
  ]
}

* * *

{
  "reactant": "CC1=NC(Cl)C1.SC1=CCSC1",
  "reactions_ev": [
    {
      "product": "C[C@@]1([C@H]2CSCC2=S)C[C@@H](Cl)N1",
      "reaction_energy": -0.96,
      "type": "addition"
    },
    {
      "product": "C[C@@]1([C@H]2CSCC2=S)C[C@H](Cl)N1",
      "reaction_energy": -0.92,
      "type": "addition"
    },
    {
      "product": "C[C@@]1(SC2=CCSC2)C[C@@H](Cl)N1",
      "reaction_energy": -0.83,
      "type": "addition"
    },
    {
      "product": "C[C@@]1([C@]2(S)C=CSC2)C[C@@H](Cl)N1",
      "reaction_energy": -0.91,
      "type": "addition"
    },
    {
      "product": "C[C@@]1([C@@H]2CSC[C@H]2S)CC(Cl)=N1",
      "reaction_energy": -0.97,
      "type": "addition"
    }
  ]
}

* * *

{
  "reactant": "CC[C@@H](N)[C@](F)(Br)CC",
  "reactions_ev": [
    {
      "product": "Br.C/C=C(\\F)C(N)CC",
      "reaction_energy": 0.91,
      "type": "loss of hydrogen bromide"
    },
    {
      "product": "C/C=C(\\Br)C(N)CC.F",
      "reaction_energy": 0.59,
      "type": "loss of hydrogen fluoride"
    },
    {
      "product": "C/C=C(/Br)C(N)CC.F",
      "reaction_energy": 0.7,
      "type": "loss of hydrogen fluoride"
    },
    {
      "product": "CC/C(N)=C(\\Br)CC.F",
      "reaction_energy": 0.5,
      "type": "loss of hydrogen fluoride"
    },
    {
      "product": "C/C=C/C(F)(Br)CC.N",
      "reaction_energy": 0.68,
      "type": "loss of ammonia"
    }
  ]
}

* * *

{
  "reactant": "C=C1C(=N)[C@@H](C)S[C@@H]1C",
  "reactions_ev": [
    {
      "product": "C=CC(=C)C(=N)C(C)S",
      "reaction_energy": 0.78
    },
    {
      "product": "C[C@H]1S[C@@H]2C[C@]2(C)C1=N",
      "reaction_energy": 0.23
    },
    {
      "product": "C=C(C#N)C(C)SCC",
      "reaction_energy": 0.19
    },
    {
      "product": "C=C[C@@H](C)S[C@H](C)C#N",
      "reaction_energy": 0.17
    }
  ]
}

* * *

{
  "reactant": "COCCN=N.Cc1ccoc1O",
  "reactions_ev": [
    {
      "product": "COC/C=N/NC1COC(O)=C1C",
      "reaction_energy": -0.52,
      "type": "addition"
    },
    {
      "product": "COC/C=N/N[C@@]1(C)C=CO[C@@H]1O",
      "reaction_energy": -0.52,
      "type": "addition"
    }
  ]
}

* * *

{
  "reactant": "C#COCCO.CC[SiH](C)F",
  "reactions_ev": [
    {
      "product": "C#C.CC[Si](C)(F)OCCO",
      "reaction_energy": -2.18
    },
    {
      "product": "C=C(OCCO)[Si](C)(F)CC",
      "reaction_energy": -2.45,
      "type": "addition"
    }
  ]
}